Lowest calculated barriers found (gas phase, no zero-point energy; ±0.6 kcal/mol)

reaction, reaction energy, barrier (kcal/mol)
C/C(O)=C(Br)\N=C\Cl -> C=C(O)/C(Br)=N\CCl | +12.7 | 46.3
C/C(O)=C(Br)\N=C\Cl -> O[C@@H]1C[C@H](Cl)N=C1Br | -6.2 | 85.8